Calculated relative energies of isomers, kcal/mol (electronic energies, gas phase; best shapes found; ±0.6 kcal/mol)

isomer,energy
CC1=CNC(O)C1=O,0.0
Cc1c[nH]c(O)c1O,3.3
C/C(=C/N)C(=O)C=O,6.5
CC(C=N)C(=O)C=O,15.3
C[C@@]12CN1[C@@H](O)C2=O,38.2
CC1=CN2[C@@H](O)[C@]12O,58.8

isomer,energy
C/N=C(/OCO)O[SiH2]C,0.0
CN(C[SiH3])C(=O)OCO,18.7
C/N=C(/OCO)OC[SiH3],45.1

isomer,energy
C[C@@H]1CC[C@@](C)(N)O1,0.0
C=CC(C)(N)OCC,23.1
CCO[C@@]1(C)N[C@@H]1C,33.8

isomer,energy
CCC(=O)B=O,0.0
CC(=O)B1CO1,36.9
C=C(O)B1CO1,39.8
CC1=[O+][BH-]1C=O,55.0
COB1CC1=O,55.4
CC(=O)[BH-]1C=[O+]1,59.0